[1,5] hydrogen shift, calculated barrier and reaction energy (gas phase, electronic energies; closed-shell steps only; ±0.6 kcal/mol)

(barrier, reaction energy; kcal/mol)
- CC(=O)C1=C(N)C1 → C/C(O)=C1\CC1=N: 23.9, 6.7
- CC#C/C=N\CCl → CC=C=C/N=C/Cl: 44.2, -0.5
- FC(F)C/N=C\c1ccco1 → FC(F)CN=C=C1C=CCO1: 91.0, 31.7
- CC(=O)/C(Br)=C(\C)N → CC(=N)/C(Br)=C(/C)O: 72.3, 3.5
- S/C=N/Cc1ccco1 → S/C=N/C=C1/C=CCO1: 86.9, 10.4
- CC1=C(C(=S)Br)C(C)(Cl)O1 → C=C1OC(C)(Cl)/C1=C(\S)Br: 68.1, 9.8
- C#C/C=N/COC(C)=O → C=C=C/N=C/OC(C)=O: 83.6, -4.2
- CCC1=C(F)N=NCC1 → CCC1=CCNN=C1F: 44.0, -10.2
- C/N=C\C(C)=O → C=N/C=C(/C)O: 34.6, -2.2
- NC/C(Cl)=C(\F)S → [NH3+]C/C(Cl)=C(\F)[S-]: 43.9, 22.2
- C=NC(=S)/C=C\O → C=N/C(S)=C/C=O: 8.3, 6.4
- C=CCC/N=C/S(C)(=O)=O → C=CC/C=N/C=S(C)(=O)O: 74.0, 37.3
- CC#C/C=N\CC1CO1 → C=C=C=CNCC1CO1: 81.0, 13.4
- C/N=C\C(N)=O → C=N/C=C(/N)O: 41.1, 10.5
- CN(C)C/N=C\C=O → CN(C)/C=N/C=C\O: 29.9, -16.3